Isomers by computed energy, kcal/mol (gas phase, electronic energies; best shapes found; ±0.8 kcal/mol)

N#CCC/C=C1\OCCC1=O < N#CCC/C=C1/OCCC1=O < C=C/N=C(/C=C)C(=O)CC=O < C=C=NC1(C=C)OCCC1=O < C=C=NC1(C=C)[OH+]CC=C1[O-]
0, 2, 31, 36, 92